Calculated reactions (gas phase, electronic energies; relative to separate molecules; from a machine-learned potential, ±0.9 kcal/mol)

{"reactant": "CC1(C=N)CS1.O=c1[nH]c(Br)no1", "reactions_kcal_mol": [{"product": "C[C@]1([C@@H](N)Oc2nc(Br)no2)CS1", "barrier": 2.3, "type": "addition"}]}